Computed activation energies (gas phase, no zero-point energy; relative to separate molecules; closed-shell steps only)

Reactions of CC(C)/N=C1/CN1

| product | barrier (eV) | kind |
|---|---|---|
| C=N.[C-]#[N+]C(C)C | 1.35 ± 0.02 | retro-[2+1] cycloaddition |
| C=C(N)N=C(C)C | 2.24 ± 0.09 |  |
| CC(C)=NC1=NC1.[H][H] | 2.68 ± 0.02 | loss of hydrogen |
| C.C/C=N/C1=NC1 | 3.07 ± 0.02 | loss of methane |
| CC(C)N1C2CN21 | 3.24 ± 0.09 |  |

---

Reactions of CC1(N)C=C(N)N1

| product | barrier (eV) | kind |
|---|---|---|
| C/C(N)=C\C(=N)N | 0.61 ± 0.02 | ring opening |
| CC1(N)C=C([NH-])[NH2+]1 | 2.85 ± 0.02 | [1,3] hydrogen shift |
| CC1(N)CC(N)=N1 | 3.44 ± 0.02 | [1,3] hydrogen shift |

---

Reactions of C[Si]1(C)[C@@H](CCl)[C@@H]1COO

| product | barrier (eV) | kind |
|---|---|---|
| C=CC(CCl)[Si](C)(C)OO | 1.32 ± 0.03 |  |

---

Reactions of CC1=NC(C(=S)C=S)CC1

| product | barrier (eV) | kind |
|---|---|---|
| CC1=[N+]2SC=C([S-])C2CC1 | 1.15 ± 0.09 | ring closure (ring of 5) |
| C[C@@]12CC[C@@H](N1)C(=C=S)S2 | 1.96 ± 0.03 |  |

---

Reactions of CC[C@@H]1C[C@](O)(Br)N[C@H]1C

| product | barrier (eV) | kind |
|---|---|---|
| Br.CC[C@@H]1CC(=O)N[C@H]1C | 0.10 ± 0.03 | loss of hydrogen bromide |
| CC[C@H](C)[C@H](C)NC(=O)Br | 3.61 ± 0.03 |  |

---

Reactions of CC1COBS1.FC#CC(F)Cl

| product | barrier (eV) | kind |
|---|---|---|
| C[C@@H]1COB(/C(F)=C/[C@@H](F)Cl)S1 | 1.36 ± 0.04 | addition |

---

Reactions of C1N[C@@H]2S[C@H]12.[SiH3]C1C=C1

| product | barrier (eV) | kind |
|---|---|---|
| [SiH3]C1[CH-]C1[NH+]1CC2SC21 | 1.21 ± 0.03 | addition |
| [SiH3][C@@H]1[C@@H]2S[C@@H]3CN[C@H]3[C@H]12 | 1.42 ± 0.03 |  |
| C1=CC1[SiH2]SC1CCN1 | 2.48 ± 0.09 |  |

---

Reactions of C/C(OC#N)=C1\CC1(C)C

| product | barrier (eV) | kind |
|---|---|---|
| C=C(OC#N)C(C)=C(C)C | 2.69 ± 0.09 |  |
| CC1(C)C=C1C1(C)OC1=N | 3.82 ± 0.03 |  |

---

Reactions of CC1=CC(C/N=C\Cl)CC1

| product | barrier (eV) | kind |
|---|---|---|
| C=N[C@@H](Cl)[C@@]1(C)C=CCC1 | 1.56 ± 0.03 | [3,3] sigmatropic shift |
| C=N[C@@H](Cl)[C@]1(C)C=CCC1 | 2.17 ± 0.03 | [3,3] sigmatropic shift |
| C=NCCl.CC1=CC=CC1 | 2.39 ± 0.03 |  |

---

Reactions of CC[C@@](F)(Br)[C@H]1CCNO1

| product | barrier (eV) | kind |
|---|---|---|
| Br.C/C=C(\F)C1CCNO1 | 2.40 ± 0.03 | loss of hydrogen bromide |
| Br.CC/C(F)=C1\CCNO1 | 2.47 ± 0.03 | loss of hydrogen bromide |
| CC/C(Br)=C1/CCNO1.F | 3.12 ± 0.03 | loss of hydrogen fluoride |

---

Reactions of C[C@@H]1S[C@]1(N)F.OC/C(O)=C/S

| product | barrier (eV) | kind |
|---|---|---|
| C[C@@H]1S[C@@]1(F)N[C@@](O)(CO)CS | 2.17 ± 0.04 | addition |

---

Reactions of C/C(C=S)=C\N.OC1(O)CO1

| product | barrier (eV) | kind |
|---|---|---|
| C/C(=C/S)[C@@H](N)[C@H]1OC1(O)O | 1.68 ± 0.03 | addition |
| C[C@@]1(C=S)COC(O)(O)[C@H]1N | 3.34 ± 0.03 |  |